Computed activation energies (gas phase, no zero-point energy; relative to separate molecules; closed-shell steps only; from a machine-learned potential)

C=CC(=S)C=S.C[C@@H]1C(=S)[C@@H]1Br

| product | barrier (kJ/mol) | kind |
|---|---|---|
| C[C@H]1[C@@H](Br)[C@]12SCC=C(C=S)S2 | 12 ± 4 | [4+2] cycloaddition |
| C=CC(=C=S)SS[C@@H]1[C@@H](C)[C@H]1Br | 48 ± 9 | addition |
| C=C[C@@H](C=S)SSC1=C(C)[C@H]1Br | 69 ± 4 | addition |
| C=CC(=S)CSSC1=C(Br)C1C | 85 ± 4 | addition |
| C=C[C@H](C=S)SSC1=C(Br)[C@@H]1C | 91 ± 4 | addition |
| CC1=C(SCCC(=S)C=S)C1Br | 102 ± 4 | addition |
| C=C[C@](S)(C=S)SC1=C(Br)[C@@H]1C | 108 ± 4 | addition |
| CC1C(Br)=C1SCCC(=S)C=S | 120 ± 4 | addition |

CC(=C=CON)/C(F)=N/O

| product | barrier (kJ/mol) | kind |
|---|---|---|
| CC(=C=CON)C#[N+][O-].F | 198 ± 3 | loss of hydrogen fluoride |
| C#CC(C)/C(F)=N/O.N=O | 226 ± 3 |  |
| CC1=C(CON)C1(F)N=O | 308 ± 3 |  |
| CC(C1=CON1)/C(F)=N/O | 336 ± 3 |  |

CC(N)(O)C#CO

| product | barrier (kJ/mol) | kind |
|---|---|---|
| CC(=O)C#CO.N | 170 ± 2 | loss of ammonia |
| CC(N)=C=C=O.O | 173 ± 2 | loss of water |
| CC(O)=C=C(N)O | 182 ± 2 | [1,3] shift of a group |
| CC(=N)C#CO.O | 214 ± 2 | loss of water |
| C#CO.CC(N)=O | 218 ± 2 |  |
| CC(N)(O)C=C=O | 258 ± 2 |  |
| C#CO.CC(=N)O | 277 ± 2 |  |

CCC(=O)C(F)(Cl)CN

| product | barrier (kJ/mol) | kind |
|---|---|---|
| C=N.CC/C(O)=C(/F)Cl | 214 ± 3 |  |
| C=N.CC/C(O)=C(\F)Cl | 217 ± 3 |  |
| CCC(=O)/C(F)=C/N.Cl | 237 ± 3 | loss of hydrogen chloride |
| CCC(=O)[C@@H](F)[C@@H](N)Cl | 250 ± 3 |  |
| CCC(=O)/C(Cl)=C/N.F | 274 ± 3 | loss of hydrogen fluoride |
| CCC(F)(CN)C(=O)Cl | 299 ± 3 |  |
| C/C=C(\O)C(F)(Cl)CN | 327 ± 3 | [1,3] hydrogen shift |
| C=N.CCC(=O)C(F)Cl | 458 ± 3 |  |
| CCNCC(F)(Cl)C=O | 484 ± 9 |  |

C/N=C\CCF.C1=CNOCC1

| product | barrier (kJ/mol) | kind |
|---|---|---|
| C=N[C@@H](CCF)[C@H]1CCONC1 | 158 ± 4 | addition |

C1=NN2COCC1C2

| product | barrier (kJ/mol) | kind |
|---|---|---|
| C=[N+]1CC(C[O-])C=N1 | 218 ± 2 | ring opening |
| C1N=N[C@@H]2COC[C@H]12 | 277 ± 9 | [1,3] shift of a group |
| N=CC1CN=COC1 | 309 ± 2 |  |
| [C]1NN2COCC1C2 | 335 ± 2 | [1,2] hydrogen shift |
| CC1=CN=NCOC1 | 439 ± 9 |  |
| C1O[C@@H]2[C@H]3NN2C[C@@H]13 | 515 ± 2 |  |

C=C=CC(O)(CC)COC

| product | barrier (kJ/mol) | kind |
|---|---|---|
| C#CC.CCC(=O)COC | 192 ± 2 |  |
| C=C[C@@H]1O[C@]1(CC)COC | 256 ± 2 |  |
| C=C=C/C(=C/C)COC.O | 323 ± 2 | loss of water |
| C=C=C.CCC(=O)COC | 345 ± 2 |  |
| C=C=CC(=O)COC.CC | 389 ± 2 | loss of ethane |

CCC(O)=S.NNC(N)C=O

| product | barrier (kJ/mol) | kind |
|---|---|---|
| CCC(=O)S[C@@H](O)[C@@H](N)NN | 11 ± 3 | addition |
| CCC(=O)SOCC(N)NN | 263 ± 3 | addition |